Computed activation energies (gas phase, no zero-point energy; closed-shell steps only)

**C/C=N\C[C@]1(Cl)N[C@]1(O)NO**

| product | barrier (kJ/mol) | kind |
|---|---|---|
| C/C=N\CC(=N)C(=O)NO.Cl | 87 ± 3 | loss of hydrogen chloride |
| C/C=N\CC(Cl)NC(=O)NO | 164 ± 3 |  |
| C[C@H]1NC[C@]2(Cl)N[C@]2(O)NO1 | 207 ± 3 |  |
| C=N[C@H](C)[C@@](O)(NO)C(=N)Cl | 227 ± 3 |  |
| C=NCC.ONC1(O)N=C1Cl | 265 ± 3 |  |

**CC(=O)O/C=C/C1CCC1**

| product | barrier (kJ/mol) | kind |
|---|---|---|
| C#CC1CCC1.CC(=O)O | 261 ± 2 | loss of acetic acid |
| C=C(/C=C/OC(C)=O)CC | 334 ± 9 |  |
| CC(=O)OCC=C1CCC1 | 339 ± 2 |  |

**CC1=CCC1N=C=C=O**

| product | barrier (kJ/mol) | kind |
|---|---|---|
| CC1=CCC1C(=O)C#N | 32 ± 3 | [3,3] sigmatropic shift |
| C=C/C(C)=C/N=C=C=O | 130 ± 3 | ring opening |
| CC1=C[C@H]2C(C=O)=N[C@@H]12 | 179 ± 9 |  |
| CC1=CC=C1.N#CC=O | 179 ± 3 |  |